[1,5] hydrogen shift, calculated barrier (gas phase, no zero-point energy; closed-shell steps only; from a machine-learned potential, ±0.03 eV)

(barrier; eV)
CC1=C=CNC(=O)/C1=N\O | Cc1cc[nH]c(=O)c1N=O | 3.75
C1=NCON=C1 | C1=CNOC=N1 | 2.09
CC/C(OC)=C(/OC)C(C)=S | C/C=C(OC)/C(OC)=C(/C)S | 1.22
FC1CC=CN=C1N(F)Cl | FC1=C(N(F)Cl)N=CCC1 | 2.16
CC#CCNC | C=C=[C-]C[NH2+]C | 2.65
C=C1SCOC(=O)/C1=C\C | C=CC1=C(C)SCOC1=O | 2.76
FC1=NC#CCC#C1 | FC1C#CC=C=C=N1 | 4.13
C=NC1=CC/C1=C/O | C=NC1=C(CO)C=C1 | 3.57